Calculated relative energies of isomers, kcal/mol (electronic energies, gas phase; best shapes found; ±0.5 kcal/mol)

| isomer | energy |
|---|---|
| N#CC1(CN)CC1 | 0 |
| N#C[C@@H]1C[C@H]1CN | 1 |
| C=C(C=C=N)CN | 18 |
| N=C1C=CC1CN | 19 |
| N=C1[C@@H]2C[C@]12CN | 41 |
| NCC12CC1=C2N | 60 |

| isomer | energy |
|---|---|
| COC(=O)C(=S)C(C)Cl | 0 |
| COC(=O)C(=S)CCCl | 1 |
| COC(=O)/C(S)=C\CCl | 1 |